[R]C=C=O with hydrogen fluoride (addition): calculated barriers against R (electronic energies, gas phase; relative to separate molecules; lowest routes found; machine-learned potential)

R = dihydroxyboryl: F.O=C=CB(O)O → OB(O)/C=C(\O)F

R,barrier / kJ/mol,reaction energy / kJ/mol
hydroxy,150 ± 1,-80 ± 1
trifluoromethoxy,150 ± 3,-81 ± 3
fluoro,158 ± 1,-76 ± 2
phenoxy,160 ± 3,-70 ± 3
chloro,165 ± 2,-62 ± 2
4-cyanophenyl,170 ± 4,-35 ± 4
oxiranyl,172 ± 2,-56 ± 2
2-furyl,172 ± 3,-55 ± 3
H,174 ± 1,-28 ± 1
carboxy,185 ± 2,-69 ± 2
dihydroxyboryl,185 ± 2,-35 ± 2